Easiest reactions found, calculated (gas phase, no zero-point energy; reactants and products apart; ±0.5 kcal/mol)

NC[C@@]1(F)O[C@@H]1O

| product | barrier (kcal/mol) | reaction energy (kcal/mol) | kind |
|---|---|---|---|
| NCC(O)(F)C=O | 28 | -18 |  |
| [O-][C@H](O)[C@]1(F)C[NH2+]1 | 55 | 53 |  |
| NCC(F)C(=O)O | 63 | -30 |  |
| NCC(F)O[C]O | 67 | 18 |  |
| N/C=C(/F)C(O)O | 68 | -7 |  |


C=C(C)C(S)S.CC1=NC1(N)O

| product | barrier (kcal/mol) | reaction energy (kcal/mol) | kind |
|---|---|---|---|
| C=C1N(C(C)(C)C(S)S)C1(N)O | 41 | -11 | addition |
| CC1=NC1(N)OC(C)(C)C(S)S | 47 | -15 | addition |


C[C@@H]1SC(=S)[C@H]1F

| product | barrier (kcal/mol) | reaction energy (kcal/mol) | kind |
|---|---|---|---|
| C/C=C/F.S=C=S | 52 | 3 | retro-[2+2] cycloaddition |
| C[C@@H](F)[C@H]1SC1=S | 63 | 8 |  |
| CC(S)C(F)=C=S | 67 | 23 |  |